Computed activation energies (gas phase, no zero-point energy; relative to separate molecules)

From C=C/C=C/OC.c1cc[nH]c1

| product | barrier (kcal/mol) | kind |
|---|---|---|
| CO/C=C/[C@H]1C[C@H]2C=C[C@@H]1N2 | 33 ± 1 | [4+2] cycloaddition |
| CO[C@H]1C=CC[C@@H]2NC=C[C@@H]21 | 34 ± 1 | [4+2] cycloaddition |
| COC/C=C\Cc1cc[nH]c1 | 49 ± 2 | addition |
| CO/C=C/CCC1C=CN=C1 | 55 ± 1 | addition |
| C=C(/C=C/OC)C1C=CCN1 | 67 ± 1 | addition |

From C=C/C=C\CCl.c1cc[nH]c1

| product | barrier (kcal/mol) | kind |
|---|---|---|
| ClC/C=C\[C@H]1C[C@@H]2C=C[C@H]1N2 | 26 ± 1 | [4+2] cycloaddition |
| C=C[C@H](/C=C/Cl)[C@@H]1CC=CN1 | 46 ± 1 | addition |
| C=CC[C@H](CCl)[C@@H]1C=CN=C1 | 52 ± 1 | addition |
| ClCC=C=CCC1CC=CN1 | 54 ± 1 | addition |
| CC(/C=C\CCl)n1cccc1 | 56 ± 1 | addition |
| C/C=C/C(CCl)n1cccc1 | 71 ± 1 | addition |
| ClCC/C=C/Cc1cc[nH]c1 | 73 ± 1 | addition |

From C=C/C=C\CC.c1cc[nH]c1

| product | barrier (kcal/mol) | kind |
|---|---|---|
| C=C[C@H]1[C@@H](CC)[C@H]2C=C[C@@H]1N2 | 30 ± 1 | [4+2] cycloaddition |
| CC/C=C\[C@H](C)[C@@H]1C=CN=C1 | 46 ± 1 | addition |
| CCC/C=C/CC1C=CN=C1 | 57 ± 1 | addition |
| CCC/C=C/Cn1cccc1 | 71 ± 1 | addition |